Isomers, calculated energies in eV (electronic energies, gas phase; best shapes found; machine-learned potential)

isomer,energy
C/C=C(\S)C=S,0.00
C/C=C(/S)C=S,0.04 ± 0.02
C=CC(=S)CS,0.14 ± 0.02
C=C/C(S)=C\S,0.18 ± 0.02
C/C=C1\SC1S,0.49 ± 0.02
SC1=CCC1S,0.55 ± 0.02
C=CC(=[SH+])C[S-],2.00 ± 0.09